Calculated start, saddle point and product (gas phase, no zero-point energy; from a machine-learned potential, ±3 kJ/mol)

CC#[O+].N#C/C=C\CC#N → CC(=[OH+])N=C=C=CCC#N (addition)

17
reactant, positions in Å
C 2.5 0.3 -0.9
C 1.5 0.6 -1.6
C 0.1 0.6 -1.3
N -1.1 0.5 -1.1
C 2.5 -0.3 0.5
C 1.2 -0.5 1.1
N 0.2 -0.7 1.6
H 3.5 0.4 -1.3
H 1.6 1.1 -2.6
H 3.0 -1.3 0.5
H 3.1 0.3 1.1
C -2.8 -0.3 1.0
C -3.4 0.3 -0.2
O -3.9 0.7 -1.1
H -2.3 -1.2 0.8
H -2.2 0.4 1.5
H -3.7 -0.5 1.7

17
transition state, 209 kJ/mol above the reactant
C 1.9 0.4 -1.2
C 0.6 0.2 -0.7
C 0.0 -0.2 0.4
N -1.0 -0.3 1.0
C 3.1 -0.0 -0.5
C 2.8 -0.6 0.8
N 2.4 -1.0 1.8
H 2.0 0.8 -2.2
H -0.7 0.5 -1.1
H 3.7 -0.8 -1.1
H 3.8 0.8 -0.4
C -3.5 -0.0 0.8
C -2.1 0.1 0.2
O -1.9 0.6 -0.9
H -3.6 -1.0 1.2
H -3.5 0.7 1.6
H -4.3 0.1 0.0

17
product, 156 kJ/mol relative to the reactant
C 2.2 0.3 -1.1
C 1.0 0.2 -0.6
C -0.1 0.0 -0.0
N -1.2 -0.2 0.6
C 3.4 -0.1 -0.3
C 3.0 -0.7 1.0
N 2.6 -1.1 2.0
H 2.4 0.7 -2.0
H -1.6 0.8 -1.6
H 4.0 -0.9 -0.8
H 4.1 0.7 -0.1
C -3.6 -0.1 0.8
C -2.4 0.2 0.0
O -2.5 0.6 -1.2
H -3.6 -1.1 1.2
H -3.6 0.6 1.6
H -4.5 0.1 0.2

Bond lengths, start to saddle to product (Å; atoms in order): C2–H9 1.08, 1.44, 2.80; N4–C13 2.48, 1.46, 1.35; H9–O14 5.82, 1.23, 0.98